Loss of fluoride, calculated (electronic energies, gas phase; products in contact; closed-shell steps only)

(barrier, reaction energy; eV)
[O-]/C=C\OC(F)(F)F | O=CC1OC1(F)F.[F-] | 2.51 ± 0.02 | 0.62 ± 0.02
[O-]/C=C\OC(F)(F)F | FC1(F)OC=CO1.[F-] | 2.07 ± 0.02 | 1.30 ± 0.02
CSC1(C(F)(F)F)C=C([O-])NC1=O | CS[C@]12C(=O)NC(=O)[C@H]1C2(F)F.[F-] | 2.34 ± 0.04 | 1.88 ± 0.04
[O-]/C=C\C(F)(F)F | FC1(F)C=CO1.[F-] | 3.90 ± 0.02 | 2.98 ± 0.02
[O-]/C=C\CF | C1=COC1.[F-] | 1.84 ± 0.02 | 1.66 ± 0.02